Computed barriers and reaction energies (gas phase, electronic energies; reactants and products apart; closed-shell steps only; from a machine-learned potential)

reactant: C=C=C(F)[CH:1]=[NH:2].CCC(C#N)[OH:3]
product: C=C=C(F)[C@@H:1]([NH2:2])[O:3][C@H](C#N)CC
bonds: broken O3-H4; formed C1-O3, N2-H4
barrier: 26 ± 1 kcal/mol
reaction energy: -16 ± 1 kcal/mol

reactant: C=[C:1]=C(F)C=[NH:2].CCC(O)[C:3]#[N:4]
product: C=[C:1]1C(F)=C[NH:2][C:3](C(O)CC)=[N:4]1
bonds: formed C1-N4, N2-C3
barrier: 27 ± 1 kcal/mol
reaction energy: -56 ± 1 kcal/mol

reactant: CCC(O)[C:3]#[N:4].N=C[C:2](F)=C=[CH2:1]
product: CC[C@H](O)[C:3]([C@:2](F)(C#[CH:1])C=N)=[NH:4]
bonds: broken C1-H5; formed C2-C3, H5-N4
barrier: 35 ± 1 kcal/mol
reaction energy: -6 ± 1 kcal/mol

reactant: CC[CH:3](O)C#[N:4].N=CC(F)=[C:2]=[CH2:1]
product: CC[C:3](O)=C=[N:4]/[C:2](=C(/F)C=N)[CH3:1]
bonds: broken C3-H5; formed C1-H5, C2-N4
barrier: 42 ± 1 kcal/mol
reaction energy: -15 ± 1 kcal/mol

reactant: C=[C:1]=C(F)C=N.CCC(O)C#[N:2]
product: C=[C:1](/C(F)=C/[NH-])[N+:2]#CC(O)CC
bonds: formed C1-N2
barrier: 43 ± 2 kcal/mol
reaction energy: 27 ± 2 kcal/mol

* * *

reactant: C[C@@]1(N)C[C@H:3](C#[C:4]F)[C:2]1=[CH2:1]
product: CC(N)(C[CH:3]=C=[CH:4]F)[C:2]#[CH:1]
bonds: broken C1-H5, C2-C3; formed C4-H5
barrier: 49 ± 1 kcal/mol
reaction energy: -2 ± 1 kcal/mol

reactant: C=[C:1]1[C@](C)(N)C[C@@H:2]1C#[C:3]F
product: C=[C:1]1C(C)(N)C[CH:2]=C=[C:3]1F
bonds: broken C1-C2; formed C1-C3
barrier: 56 ± 1 kcal/mol
reaction energy: -16 ± 1 kcal/mol

reactant: C=C1[C@@H](C#CF)[CH2:1][C@@:2]1(C)[NH2:3]
product: C=C(C(C#CF)[CH3:1])[C:2](C)=[NH:3]
bonds: broken C1-C2, N3-H4; formed C1-H4
barrier: 87 ± 1 kcal/mol
reaction energy: -12 ± 1 kcal/mol

* * *

reactant: CCC[C:2]1([BH2:1])CC[CH2:3]1
product: CCC[CH:2]1CC[CH2:3][BH:1]1
bonds: broken B1-H4, C2-C3; formed B1-C3, C2-H4
barrier: 18 ± 1 kcal/mol
reaction energy: -28 ± 1 kcal/mol

reactant: C[CH2:4][CH2:3][C:2]1([BH2:1])CCC1
product: C1C[C:2](=[CH2:3])C1.C[CH2:4][BH2:1]
bonds: broken B1-C2, C3-C4; formed B1-C4
barrier: 43 ± 1 kcal/mol
reaction energy: 26 ± 1 kcal/mol

reactant: CCC[C:2]1([BH2:1])C[CH2:3]C1
product: CCC[C@@H:2]1C[C@@H:3]([BH2:1])C1
bonds: broken B1-C2, C3-H4; formed B1-C3, C2-H4
barrier: 94 ± 1 kcal/mol
reaction energy: 0 ± 1 kcal/mol

* * *

reactant: C[C:1]1=C[C:2](C)(C)[CH:3]([OH:4])C1
product: C[CH:1](C=[C:2](C)C)C[CH:3]=[O:4]
bonds: broken C2-C3, O4-H5; formed C1-H5
barrier: 74 ± 1 kcal/mol
reaction energy: 10 ± 1 kcal/mol

reactant: CC1=C[C:1](C)([CH3:2])C(O)[CH2:3]1
product: CC1=[CH:3]C(O)[C:1](C)=C1.[CH4:2]
bonds: broken C1-C2, C3-H4; formed C2-H4
barrier: 77 ± 1 kcal/mol
reaction energy: 19 ± 1 kcal/mol

reactant: CC1(C)[CH:2]=[C:1](C)C[CH:3]1O
product: CC1(C)[C@@H:2]2[C@H:1](C)C[C@:3]12O
bonds: broken C3-H4; formed C1-H4, C2-C3
barrier: 84 ± 1 kcal/mol
reaction energy: 33 ± 1 kcal/mol

reactant: CC1=CC(C)(C)[CH:1]([OH:2])[CH2:3]1
product: CC(=CC(C)(C)[CH:1]=[O:2])[CH3:3]
bonds: broken C1-C3, O2-H4; formed C3-H4
barrier: 84 ± 1 kcal/mol
reaction energy: 9 ± 1 kcal/mol

reactant: CC1=C[C:1](C)(C)[CH:2]([OH:3])C1
product: C/C(=C/[CH:1](C)C)C[CH:2]=[O:3]
bonds: broken C1-C2, O3-H4; formed C1-H4
barrier: 84 ± 1 kcal/mol
reaction energy: 10 ± 1 kcal/mol

reactant: CC1([CH3:3])C(O)C[C:1](C)=[CH:2]1
product: C[C@]12[C@@H](O)C[C@H:1](C)[C@H:2]1[CH2:3]2
bonds: broken C3-H4; formed C1-H4, C2-C3
barrier: 87 ± 1 kcal/mol
reaction energy: 8 ± 1 kcal/mol

* * *

reactant: BC(=[CH2:1])[C:2](C)(S)[O:3]C=[CH2:4]
product: B/C([CH2:1][CH2:4]C=[O:3])=[C:2](\C)S
bonds: broken C2-O3; formed C1-C4
barrier: 25 ± 1 kcal/mol
reaction energy: -20 ± 1 kcal/mol

reactant: C=C([BH2:1])[C:2](C)([SH:3])[O:4]C=[CH2:5]
product: C=C([BH2-:1]/[O+:4]=C/[CH3:5])[C:2](C)=[S:3]
bonds: broken C2-O4, S3-H6; formed B1-O4, C5-H6
barrier: 34 ± 1 kcal/mol
reaction energy: -18 ± 1 kcal/mol

reactant: BC(=C)[C:1](C)([SH:2])[O:3]C=[CH2:4]
product: BC(=C)[C:1](C)=[S:2].C(=[O:3])[CH3:4]
bonds: broken C1-O3, S2-H5; formed C4-H5
barrier: 36 ± 1 kcal/mol
reaction energy: 3 ± 1 kcal/mol

reactant: C=C[O:4][C:2](C)(C(=C)[BH2:1])[SH:3]
product: C=C[OH+:4][BH2-:1]C(=C)[C:2](C)=[S:3]
bonds: broken C2-O4, S3-H5; formed B1-O4, O4-H5
barrier: 43 ± 1 kcal/mol
reaction energy: -9 ± 1 kcal/mol

reactant: BC(=C)[C:1](C)([SH:2])[O:3]C=C
product: BC(=C)[C:1](C)=[S:2].C=C[OH:3]
bonds: broken C1-O3, S2-H4; formed O3-H4
barrier: 44 ± 1 kcal/mol
reaction energy: 12 ± 1 kcal/mol

reactant: BC(=[CH2:1])[C:2](C)(S)[O:3][CH:4]=C
product: B/C([CH3:1])=[C:2](\C)S.C=[C:4]=[O:3]
bonds: broken C2-O3, C4-H5; formed C1-H5
barrier: 45 ± 1 kcal/mol
reaction energy: 0 ± 1 kcal/mol

* * *

reactant: C=CO[C:1](CC#CC)([NH2:2])[O:3]C
product: C=CO[C:1](CC#CC)=[NH:2].C[OH:3]
bonds: broken C1-O3, N2-H4; formed O3-H4
barrier: 55 ± 1 kcal/mol
reaction energy: 12 ± 1 kcal/mol

* * *

reactant: C/C(C(C)NPO)=[C:1](\[NH2:2])[F:3]
product: CC(C(C)NPO)=[C:1]=[NH:2].[FH:3]
bonds: broken C1-F3, N2-H4; formed F3-H4
barrier: 48 ± 1 kcal/mol
reaction energy: 18 ± 1 kcal/mol

reactant: C/C(=C(\N)F)C(C)[NH:1][PH:2][OH:3]
product: C/C(=C(\N)F)C(C)[N:1]=[PH:2].[OH2:3]
bonds: broken N1-H4, P2-O3; formed O3-H4
barrier: 62 ± 1 kcal/mol
reaction energy: 39 ± 1 kcal/mol

reactant: C/[C:1](=C(\N)F)[CH:2](C)[NH:3]PO
product: C/[CH:1]=C(\N)F.C/[CH:2]=[N:3]/PO
bonds: broken C1-C2, N3-H4; formed C1-H4
barrier: 73 ± 1 kcal/mol
reaction energy: 21 ± 1 kcal/mol

reactant: C/C(=C(/F)[NH2:1])[CH:2](C)[NH:3]PO
product: C/C(C(F)=[NH:1])=[CH:2]/C.OP[NH2:3]
bonds: broken N1-H4, C2-N3; formed N3-H4
barrier: 74 ± 1 kcal/mol
reaction energy: 7 ± 1 kcal/mol

* * *

reactant: CCC(CC)(OC)[CH2:1][C:2](=O)[F:3]
product: CCC(CC)(OC)[CH:1]=[C:2]=O.[FH:3]
bonds: broken C1-H4, C2-F3; formed F3-H4
barrier: 59 ± 1 kcal/mol
reaction energy: 29 ± 1 kcal/mol

reactant: CC[C:1](CC)([CH2:2]C(=O)F)[O:3]C
product: CC[C:1](CC)=[CH:2]C(=O)F.C[OH:3]
bonds: broken C1-O3, C2-H4; formed O3-H4
barrier: 59 ± 1 kcal/mol
reaction energy: 13 ± 1 kcal/mol

reactant: CC[C:2](OC)([CH2:1]C)[CH2:3]C(F)=[O:4]
product: CC/[C:2](OC)=[CH:1]/C.FC(=[CH2:3])[OH:4]
bonds: broken C1-H5, C2-C3; formed O4-H5
barrier: 60 ± 1 kcal/mol
reaction energy: 44 ± 1 kcal/mol

reactant: CC[C:2](CC(=O)F)([CH2:1]C)[O:3]C
product: CC/[C:2](CC(=O)F)=[CH:1]/C.C[OH:3]
bonds: broken C1-H4, C2-O3; formed O3-H4
barrier: 67 ± 1 kcal/mol
reaction energy: 15 ± 1 kcal/mol

reactant: CCC(CC)(OC)[CH2:1]C(F)=[O:2]
product: CCC(CC)(OC)/[CH:1]=C(/F)[OH:2]
bonds: broken C1-H3; formed O2-H3
barrier: 82 ± 1 kcal/mol
reaction energy: 18 ± 1 kcal/mol

reactant: CCC(CC)(OC)[CH2:1][C:2](=O)[F:3]
product: CCC(CC)(OC)[CH2:1][F:3].[O+]#[C-:2]
bonds: broken C1-C2, C2-F3; formed C1-F3
barrier: 95 ± 1 kcal/mol
reaction energy: 20 ± 1 kcal/mol